Calculated barriers (electronic energies, gas phase; ±0.6 kcal/mol)

{"reactant": "CC1=C(Br)/C(=[O+]/Br)O[BH2-]1", "reactions_kcal_mol": [{"product": "CC1BOC(OBr)=C1Br", "barrier": 14.1, "type": "[1,2] hydrogen shift"}, {"product": "CC1=C(Br)C(OBr)OB1", "barrier": 56.6, "type": "hydrogen shift"}]}